Loss of hydrogen fluoride: 10 computed examples (gas phase, no zero-point energy; products apart; closed-shell steps only; ±0.6 kcal/mol)

(barrier, reaction energy; kcal/mol)
CC[C@@H](C)[C@H](F)CO>>CCC(C)/C=C\O.F  64  11
COC(=O)CNCF>>C=NCC(=O)OC.F  48  17
CC(F)=C=C(O)F>>CC(F)=C=C=O.F  44  -2
C[C@@H](F)C[C@H]1C[C@]1(N)[SiH3]>>C/C=C/[C@H]1C[C@]1(N)[SiH3].F  61  15
F[C@@H]1C=CO[C@H]1CBr>>BrCc1ccco1.F  47  -4
N=C(CP)C(F)CN>>F.N=C(/C=C/N)CP  66  5
CCN/C(C)=N\C(F)S>>CCN/C(C)=N\C=S.F  28  3
N=C[C@@H](F)[C@@H](F)C(N)=O>>F.N=C=CC(F)C(N)=O  83  16
C[C@@H](N)[C@]1(C)N[C@]1(C)F>>CC1=N[C@@]1(C)[C@@H](C)N.F  56  19
CN(O)C(O)(F)F>>CN(O)C(=O)F.F  30  2